Computed reactions, easiest found (gas phase, electronic energies; reactants and products apart; closed-shell steps only; machine-learned potential)

Reactions of C=C(C)N(C=C=O)CC

| product | barrier (kcal/mol) | reaction energy (kcal/mol) | kind |
|---|---|---|---|
| CC[N+]1=C(C)CC([O-])=C1 | 11.7 ± 0.6 | -13.8 ± 0.6 | ring closure (ring of 5) |
| C=C(C)N1CCC1C=O | 52.8 ± 2.1 | -4.6 ± 0.6 |  |
| C=C.CC(C)=NC=C=O | 57.8 ± 0.7 | 12.1 ± 0.6 | loss of ethylene |
| C=C.C=C(C)/N=C/C=O | 61.9 ± 0.7 | 11.4 ± 0.6 | loss of ethylene |
| C=C.C=C(C)/N=C\C=O | 63.0 ± 0.7 | 15.9 ± 0.6 | loss of ethylene |

Reactions of N#C/C=C\N.[CH2-][S+](C)C

| product | barrier (kcal/mol) | reaction energy (kcal/mol) | kind |
|---|---|---|---|
| [CH2-][S+](C)CC(=N)/C=C\N | 91.5 ± 0.6 | -9.3 ± 0.7 | addition |

Reactions of N#CON1CC1.S=NC1CNC1

| product | barrier (kcal/mol) | reaction energy (kcal/mol) | kind |
|---|---|---|---|
| [O-][C]/N=S(#[N+]C1CNC1)\N1CC1 | 29.9 ± 2.2 | -62.1 ± 2.2 |  |